Isomers by computed energy, kcal/mol (gas phase, no zero-point energy; best shapes found; from a machine-learned potential)

isomer,energy
S=NO[C@]12CC[C@@H]3[C@H](N1)N3O2,0.0
ON1C=CCC(ON=S)N=C1,0.0
O=NC1CCC(ON=S)=NC1,1.9 ± 0.8
ONC1C=NC(ON=S)=CC1,4.1 ± 0.8
ON1[C@@H]2CCC(ON=S)=N[C@@H]21,5.8 ± 0.8
O=N[C@H]1C=N[C@H](ON=S)CC1,6.6 ± 0.8

isomer,energy
O=P(O)(O)CC(F)(F)F,0.0
O=P([O-])([OH2+])CC(F)(F)F,31.4 ± 0.6
OP(O)(O)=CC(F)(F)F,35.1 ± 0.6

isomer,energy
O=C1CC(Br)O1,0.0
O=C1OCC1Br,3.5 ± 0.5
O=C1COC1Br,23.3 ± 0.5
O=CC1(Br)CO1,30.8 ± 0.5
Br[C@@H]1O[C@@]12CO2,55.9 ± 0.5

isomer,energy
C#CC(C)C(=O)/C=N\S,0.0
C#CC(C)/C(O)=C/N=S,11.8 ± 2.1
CC1=C=COC1/C=N\S,36.6 ± 0.6

isomer,energy
C[C@H](Cl)[C@H]1CC=CNC1,0.0
C=C1C[C@@H](CN)[C@@H](Cl)C1,3.8 ± 0.6
C#CC[C@@H](CN)[C@H](C)Cl,32.0 ± 0.6

isomer,energy
CC(=O)CCCC(=S)Cl,0.0
O=CCCCCC(=S)Cl,7.5 ± 0.6
OC/C=C/CCC(=S)Cl,18.6 ± 0.6
OC/C=C\CCC(=S)Cl,20.2 ± 0.6
S=C(Cl)CCCC1CO1,28.6 ± 0.6